Isomers, calculated energies in kcal/mol (gas phase, no zero-point energy; best shapes found; from a machine-learned potential, ±0.6 kcal/mol)

| isomer | energy |
|---|---|
| CCS[Si](O)(S)CC | 0 |
| CCS[Si@H](S)[C@@H](C)O | 47 |
| CC[SH+][SiH]([S-])C(C)O | 69 |
| CC[SH+][Si-](S)C(C)O | 90 |